Easiest reactions found, calculated (gas phase, electronic energies; products apart; closed-shell steps only; from a machine-learned potential)

Reactions of CC1(CN)C=CO1
  C/C(=C/C=O)CN   barrier 1.08 ± 0.02 eV, reaction energy -0.94 ± 0.02 eV
  C/C(=C\C=O)CN   barrier 1.23 ± 0.02 eV, reaction energy -0.96 ± 0.02 eV
  C=N.CC1=CCO1   barrier 2.64 ± 0.02 eV, reaction energy 1.06 ± 0.02 eV
  C#C.CC(=O)CN   barrier 3.27 ± 0.02 eV, reaction energy 0.62 ± 0.02 eV

Reactions of CC(=S)C1=NCC=CC1C
  C.CC(=S)c1ccccn1   barrier 2.70 ± 0.03 eV, reaction energy -0.56 ± 0.03 eV
  CC(=S)C1=C(C)CC2CN12   barrier 2.95 ± 0.03 eV, reaction energy 0.74 ± 0.03 eV
  CC(=S)[C@@H]1C(C)=C[C@@H]2CN12   barrier 3.06 ± 0.03 eV, reaction energy 0.97 ± 0.03 eV
  CC(=S)C1=NC=CCC1C   barrier 4.72 ± 0.09 eV, reaction energy -0.12 ± 0.03 eV

Reactions of CP1NCC=C1Cl
  C=P/C(Cl)=C\CN   barrier 2.45 ± 0.02 eV, reaction energy 1.29 ± 0.02 eV
  C.Clc1cc[nH]p1   barrier 2.62 ± 0.02 eV, reaction energy -0.22 ± 0.02 eV
  CP1=NCCC=1Cl   barrier 3.32 ± 0.02 eV, reaction energy 1.77 ± 0.02 eV
  C/P=N/C/C=C/Cl   barrier 3.78 ± 0.02 eV, reaction energy 1.03 ± 0.02 eV
  C=PNC/C=C/Cl   barrier 3.92 ± 0.02 eV, reaction energy 0.92 ± 0.02 eV

Reactions of N[C@@H]1O[C@@H](O)C1=S
  NC(O)C(=S)C=O   barrier 1.84 ± 0.02 eV, reaction energy -0.55 ± 0.02 eV

Reactions of C=C/C(C)=C(Cl)/C=C\O
  C=CC(C)/C(Cl)=C\C=O   barrier 1.35 ± 0.03 eV, reaction energy 0.00 ± 0.03 eV
  C[C@@]12[C@H]3C[C@H](O)[C@@H]1[C@]32Cl   barrier 4.02 ± 0.03 eV, reaction energy 0.75 ± 0.03 eV

Reactions of CC(=C=O)CPCO
  CC1(C=O)CP1CO   barrier 1.56 ± 0.03 eV, reaction energy -0.51 ± 0.02 eV
  C=C(C)C=O.OC=P   barrier 2.00 ± 0.03 eV, reaction energy 0.55 ± 0.02 eV
  CC1CP(CO)C1=O   barrier 2.12 ± 0.02 eV, reaction energy -0.66 ± 0.02 eV
  C=PCC(C)=C=O.O   barrier 2.40 ± 0.03 eV, reaction energy 0.39 ± 0.02 eV
  CC1=C(O)C(O)PC1   barrier 3.09 ± 0.02 eV, reaction energy -0.91 ± 0.02 eV